Computed reactant, transition state and product (electronic energies, gas phase; ±2 kJ/mol)

C=C1COCC1CN → C=N.CC1=CCOC1

19
reactant, positions in Å
C 0.36 -1.45 -1.47
C -0.31 -0.75 -0.56
C -1.79 -0.48 -0.57
O -2.05 0.34 0.56
C -1.03 0.05 1.51
C 0.25 -0.10 0.68
C 0.86 1.28 0.37
N 2.02 1.29 -0.49
H 1.42 -1.64 -1.37
H -0.13 -1.87 -2.34
H -2.13 0.06 -1.46
H -2.35 -1.42 -0.50
H -0.99 0.88 2.22
H -1.25 -0.87 2.05
H 0.99 -0.73 1.17
H 0.09 1.91 -0.08
H 1.13 1.75 1.32
H 2.78 0.76 -0.07
H 1.81 0.84 -1.37

19
transition state, 202 kJ/mol above the reactant
C 0.67 -1.14 -1.39
C -0.24 -0.83 -0.36
C -1.67 -0.44 -0.58
O -2.07 0.28 0.59
C -1.13 0.02 1.63
C 0.12 -0.41 0.90
C 0.94 1.40 0.23
N 1.65 1.24 -0.90
H 1.55 -1.71 -1.12
H 0.26 -1.39 -2.36
H -1.80 0.21 -1.45
H -2.30 -1.32 -0.72
H -1.00 0.94 2.20
H -1.50 -0.76 2.30
H 0.99 -0.77 1.43
H -0.02 1.88 0.14
H 1.45 1.53 1.18
H 2.61 1.00 -0.68
H 1.18 0.10 -1.44

19
product, +67 kJ/mol relative to the reactant
C 0.80 -1.58 -1.24
C -0.11 -1.03 -0.20
C -1.34 -0.24 -0.56
O -1.85 0.25 0.68
C -1.18 -0.39 1.76
C -0.03 -1.11 1.13
C 0.85 2.32 -0.01
N 1.17 2.06 -1.21
H 1.62 -2.13 -0.79
H 0.26 -2.25 -1.91
H -1.11 0.60 -1.22
H -2.08 -0.88 -1.06
H -0.87 0.37 2.48
H -1.86 -1.08 2.27
H 0.74 -1.62 1.69
H -0.10 1.96 0.38
H 1.47 2.90 0.68
H 2.08 2.46 -1.43
H 1.20 -0.77 -1.84

Bond lengths, start to saddle to product (Å; atoms in order): C6-C7 1.54, 2.10, 3.72; N8-H19 1.01, 1.34, 2.90; C1-H19 2.71, 1.35, 1.09


C/C=C(\O)[C@H](O)[C@H](N)OC → CC/C(O)=C/O.COC=N

23
reactant, positions in Å
C 1.45 1.05 3.13
C 0.47 1.00 2.01
C 0.28 -0.02 1.17
O 0.92 -1.23 1.25
C -0.69 -0.03 0.04
O -1.64 -1.08 0.20
C 0.00 -0.15 -1.33
N 1.08 0.78 -1.41
O -0.93 0.09 -2.37
C -1.66 -1.04 -2.82
H 1.99 1.99 3.13
H 0.96 0.95 4.10
H 2.21 0.26 3.06
H -0.15 1.87 1.84
H 1.50 -1.24 2.01
H -1.25 0.90 0.04
H -1.15 -1.84 0.52
H 0.40 -1.17 -1.44
H 1.47 0.76 -2.35
H 0.75 1.72 -1.26
H -2.44 -1.33 -2.11
H -0.99 -1.89 -2.98
H -2.11 -0.76 -3.77

23
transition state, 201 kJ/mol above the reactant
C 1.61 1.25 2.44
C 0.54 1.03 1.40
C -0.08 -0.23 1.29
O 0.48 -1.35 1.84
C -1.00 -0.51 0.29
O -1.51 -1.78 0.15
C 0.23 -0.19 -1.40
N 1.26 0.59 -1.08
O -0.66 0.30 -2.32
C -1.60 -0.65 -2.81
H 2.05 2.24 2.33
H 1.24 1.17 3.47
H 2.44 0.54 2.33
H -0.14 1.86 1.26
H 1.19 -1.09 2.44
H -1.69 0.27 -0.02
H -0.98 -2.36 0.71
H 0.37 -1.27 -1.44
H 1.14 1.49 -1.56
H 1.11 0.92 0.17
H -2.31 -0.94 -2.03
H -1.09 -1.54 -3.17
H -2.12 -0.16 -3.63

23
product, +12 kJ/mol relative to the reactant
C 0.89 1.37 3.06
C 0.13 1.24 1.74
C -0.15 -0.18 1.37
O 0.93 -1.02 1.19
C -1.37 -0.72 1.27
O -1.55 -2.03 0.92
C 0.59 -0.37 -1.89
N 1.69 -0.09 -1.32
O 0.30 -0.04 -3.16
C -0.96 -0.54 -3.63
H 1.13 2.41 3.27
H 0.29 0.98 3.89
H 1.82 0.80 3.02
H -0.82 1.78 1.80
H 1.46 -0.67 0.45
H -2.28 -0.18 1.44
H -0.67 -2.41 0.89
H -0.20 -0.88 -1.35
H 2.32 0.39 -1.95
H 0.71 1.70 0.94
H -1.75 -0.31 -2.92
H -0.90 -1.61 -3.80
H -1.15 -0.03 -4.57

Changing bonds at start, saddle and product (Å; atoms numbered as listed): C5-C7 1.53, 2.11, 3.73; N8-H20 1.01, 1.30, 3.05; C2-H20 3.35, 1.37, 1.09


CCC#CC(C)CF → C=C(C)C#CCC.F (loss of hydrogen fluoride)

19
reactant, positions in Å
C 0.56 -2.43 -1.93
C 0.95 -0.97 -2.13
C 0.62 -0.15 -0.96
C 0.35 0.51 0.02
C -0.02 1.26 1.22
C -1.15 2.24 0.96
C -0.39 0.26 2.30
F -0.64 0.93 3.49
H 0.84 -3.02 -2.81
H 1.07 -2.85 -1.06
H -0.51 -2.53 -1.78
H 0.44 -0.56 -3.00
H 2.02 -0.89 -2.32
H 0.86 1.81 1.57
H -1.42 2.76 1.88
H -0.86 2.98 0.21
H -2.03 1.71 0.59
H -1.28 -0.29 2.03
H 0.43 -0.44 2.49

19
transition state, 263 kJ/mol above the reactant
C 1.00 -2.42 -2.04
C 1.22 -0.90 -2.06
C 0.58 -0.23 -0.94
C 0.05 0.30 0.01
C -0.59 0.97 1.11
C -1.58 2.07 0.76
C -0.70 0.31 2.35
F 0.71 1.28 3.16
H 1.49 -2.89 -2.89
H 1.40 -2.85 -1.13
H -0.06 -2.65 -2.09
H 0.83 -0.49 -2.99
H 2.29 -0.69 -2.04
H 0.33 1.45 1.91
H -1.93 2.57 1.67
H -1.11 2.82 0.13
H -2.44 1.67 0.23
H -1.41 0.63 3.09
H -0.23 -0.65 2.50

19
product, +19 kJ/mol relative to the reactant
C 0.95 -2.47 -2.09
C 1.12 -0.95 -2.06
C 0.41 -0.34 -0.93
C -0.17 0.12 0.02
C -0.87 0.73 1.11
C -1.60 2.01 0.80
C -0.86 0.19 2.34
F 1.45 2.27 2.59
H 1.50 -2.89 -2.93
H 1.34 -2.92 -1.17
H -0.10 -2.74 -2.18
H 0.75 -0.52 -2.98
H 2.18 -0.69 -1.99
H 0.82 1.62 2.38
H -2.08 2.41 1.69
H -0.91 2.76 0.41
H -2.35 1.83 0.03
H -1.40 0.65 3.15
H -0.34 -0.74 2.53

Changing bonds at start, saddle and product (Å; atoms numbered as listed): C5-H14 1.09, 1.31, 2.29; C7-F8 1.39, 1.89, 3.12; F8-H14 2.59, 1.32, 0.93